Calculated reactions, lowest barriers found (gas phase, no zero-point energy; relative to the pair in contact; products in contact; machine-learned potential)

{"reactant": "C[S-].O=S(=O)(Cl)CS", "reactions_kj_mol": [{"product": "CS.O=S([O-])(Cl)=CS", "barrier": 4, "reaction_energy": -32, "error": 2, "type": "hydrogen transfer between molecules"}, {"product": "CSS(=O)(=O)CS.[Cl-]", "barrier": 25, "reaction_energy": -144, "error": 2, "type": "substitution at sulfur"}, {"product": "CSOS(=O)CS.[Cl-]", "barrier": 69, "reaction_energy": -47, "error": 9}]}


{"reactant": "CC(=O)[O-].O=S(=O)(Cl)CC1CO1", "reactions_kj_mol": [{"product": "CC(=O)OS(=O)(=O)CC1CO1.[Cl-]", "barrier": 56, "reaction_energy": -20, "error": 4, "type": "substitution at sulfur"}, {"product": "CC(=O)OCC([O-])CS(=O)(=O)Cl", "barrier": 77, "reaction_energy": 14, "error": 4}, {"product": "CC(=O)OC(C[O-])CS(=O)(=O)Cl", "barrier": 101, "reaction_energy": 24, "error": 4}, {"product": "CC(=O)OS(=O)(=O)Cl.[CH2-]C1CO1", "barrier": 247, "reaction_energy": 224, "error": 9, "type": "substitution at sulfur"}]}


{"reactant": "CC(=O)NCS(=O)(=O)Cl.O=N[O-]", "reactions_kj_mol": [{"product": "CC(=O)NC=S(=O)([O-])Cl.O=NO", "barrier": 82, "reaction_energy": 65, "error": 4, "type": "hydrogen transfer between molecules"}, {"product": "CC(=O)NCON=O.O=S=O.[Cl-]", "barrier": 89, "reaction_energy": -96, "error": 4, "type": "loss of chloride"}]}


{"reactant": "C#CCCS(=O)(=O)Cl.O=[N+]=O", "reactions_kj_mol": [{"product": "O=[N+](O)C=C=CCS(=O)(=O)Cl", "barrier": 76, "reaction_energy": -122, "error": 3, "type": "addition"}, {"product": "O=[NH+]OC=C=CCS(=O)(=O)Cl", "barrier": 157, "reaction_energy": -71, "error": 3, "type": "addition"}]}


{"reactant": "CC(=O)[O-].O=S(=O)(Cl)CS", "reactions_kj_mol": [{"product": "CC(=O)O.O=S([O-])(Cl)=CS", "barrier": 30, "reaction_energy": 27, "error": 3, "type": "hydrogen transfer between molecules"}, {"product": "CC(=O)OS(=O)(=O)CS.[Cl-]", "barrier": 156, "reaction_energy": -77, "error": 3, "type": "substitution at sulfur"}]}


{"reactant": "O=S(=O)(Cl)CCCl.[N-]=[N+]=[N-]", "reactions_kj_mol": [{"product": "[Cl-].[N-]=[N+]=NS(=O)(=O)CCCl", "barrier": 25, "reaction_energy": -61, "error": 3, "type": "substitution at sulfur"}, {"product": "O=S([O-])(Cl)=CCCl.[N-]=[N+]=N", "barrier": 58, "reaction_energy": 14, "error": 3, "type": "hydrogen transfer between molecules"}, {"product": "[Cl-].[N-]=[N+]=NCCS(=O)(=O)Cl", "barrier": 79, "reaction_energy": -58, "error": 3, "type": "substitution at carbon"}]}


{"reactant": "CC(C)CS(=O)(=O)Cl.[CH2-]C#N", "reactions_kj_mol": [{"product": "CC#N.CC(C)C=S(=O)([O-])Cl", "barrier": 26, "reaction_energy": -98, "error": 3, "type": "hydrogen transfer between molecules"}, {"product": "CC(C)CCC#N.O=S([O-])Cl", "barrier": 79, "reaction_energy": -270, "error": 3, "type": "substitution at carbon"}, {"product": "CC(C)CS(=O)(=O)CC#N.[Cl-]", "barrier": 104, "reaction_energy": -210, "error": 4, "type": "substitution at sulfur"}]}


{"reactant": "C=C(C)CS(=O)(=O)Cl.[C-]#N", "reactions_kj_mol": [{"product": "C=C(C)C=S(=O)([O-])Cl.[C-]#[NH+]", "barrier": 37, "reaction_energy": 22, "error": 3, "type": "hydrogen transfer between molecules"}, {"product": "C=C(C)CS(=O)[O-].N#CCl", "barrier": 48, "reaction_energy": 13, "error": 3, "type": "halogen transfer"}, {"product": "[CH2-]C(C)(C#N)CS(=O)(=O)Cl", "barrier": 129, "reaction_energy": 98, "error": 3, "type": "addition"}, {"product": "C=C(C[C-]=N)CS(=O)(=O)Cl", "barrier": 216, "reaction_energy": 213, "error": 3, "type": "addition"}]}


{"reactant": "O=N[O-].O=S(=O)(Cl)CS", "reactions_kj_mol": [{"product": "O=NO.O=S([O-])(Cl)=CS", "barrier": 9, "reaction_energy": -5, "error": 3, "type": "hydrogen transfer between molecules"}]}


{"reactant": "CC(=O)[O-].O=C(O)CS(=O)(=O)Cl", "reactions_kj_mol": [{"product": "CC(=O)O.O=S(=O)(Cl)/C=C(\\[O-])O", "barrier": 3, "reaction_energy": -29, "error": 4, "type": "hydrogen transfer between molecules"}, {"product": "CC(=O)OS(=O)(=O)CC(=O)O.[Cl-]", "barrier": 136, "reaction_energy": -21, "error": 4, "type": "substitution at sulfur"}]}


{"reactant": "COC(=O)CS(=O)(=O)Cl.[Cl-]", "reactions_kj_mol": [{"product": "COC(=O)CCl.O=S([O-])Cl", "barrier": 61, "reaction_energy": -59, "error": 3, "type": "substitution at carbon"}, {"product": "C=S(=O)([O-])Cl.COC(=O)Cl", "barrier": 156, "reaction_energy": 120, "error": 3, "type": "substitution at carbon"}, {"product": "C=C([O-])OC.O=S(=O)(Cl)Cl", "barrier": 207, "reaction_energy": 182, "error": 9, "type": "substitution at sulfur"}, {"product": "COC(O)(Cl)C=S(=O)([O-])Cl", "barrier": 252, "reaction_energy": 115, "error": 3, "type": "addition"}]}


{"reactant": "NC(=O)CS(=O)(=O)Cl.[C-]#N", "reactions_kj_mol": [{"product": "C#N.N=C([O-])CS(=O)(=O)Cl", "barrier": 25, "reaction_energy": 19, "error": 3, "type": "hydrogen transfer between molecules"}, {"product": "C#N.N/C([O-])=C\\S(=O)(=O)Cl", "barrier": 37, "reaction_energy": -28, "error": 3, "type": "hydrogen transfer between molecules"}, {"product": "N#CS(=O)(=O)CC(N)=O.[Cl-]", "barrier": 56, "reaction_energy": -68, "error": 3, "type": "substitution at sulfur"}, {"product": "N#CCl.NC(=O)CS(=O)[O-]", "barrier": 60, "reaction_energy": 2, "error": 3, "type": "halogen transfer"}, {"product": "N#C[O-].NC(=O)CS(=O)Cl", "barrier": 187, "reaction_energy": -93, "error": 3, "type": "substitution at oxygen"}]}